Calculated relative energies of isomers, kcal/mol (gas phase, electronic energies; best shapes found)

| isomer | energy |
|---|---|
| CC1=C2S[SiH2]N2[SiH2]N1 | 0.0 |
| CC1=N[SiH2]N([SiH3])C1=S | 4.2 ± 0.6 |
| C=C1N[SiH2]N([SiH3])C1=S | 4.8 ± 0.6 |
| Cc1[nH][siH][n+]([SiH3])c1[S-] | 23.1 ± 0.6 |
| C=C=N[SiH2]N([SiH3])C=S | 32.8 ± 0.6 |
| Cc1n[siH]n([SiH3])c1S | 35.9 ± 0.6 |
| CC1=N[SiH]=[N+]([SiH3])C1[S-] | 54.3 ± 0.6 |

---

| isomer | energy |
|---|---|
| O=C/C=C/C=P | 0.0 |
| O=C/C=C\C=P | 0.6 ± 0.4 |
| O=C[C@H]1[C@H]2P[C@@H]12 | 17.1 ± 0.4 |

---

| isomer | energy |
|---|---|
| O=C1CCCCN1S | 0.0 |
| SOC1=NCCCC1 | 18.8 ± 0.6 |
| OC1=CCCCN1S | 21.5 ± 0.6 |
| C=CCC/C(O)=N/S | 23.1 ± 0.6 |
| O=CCCC/C=N/S | 25.9 ± 0.6 |

---

| isomer | energy |
|---|---|
| C=C1C=C2NCC(=O)P2N1 | 0.0 |
| C=C=C=C1NCC(=O)P1N | 27.7 ± 0.7 |
| N/P=C1\C#CCC(=O)CN1 | 41.0 ± 0.7 |
| C=C=CC1=P(=N)C(=O)CN1 | 44.5 ± 0.7 |
| CC#CC1=P(=N)C(=O)CN1 | 45.2 ± 0.7 |
| C=CC#CNCC(=O)P=N | 51.7 ± 0.7 |
| C=C=C=CNCC(=O)P=N | 55.3 ± 0.7 |

---

| isomer | energy |
|---|---|
| C/C=C1\C(=O)OCC1C | 0.0 |
| C=C[C@@H]1C(=O)OC[C@@H]1C | 4.6 ± 0.4 |
| CC1COCCC1=C=O | 23.4 ± 0.4 |
| C[C@@H]1CO[C@H](C)C1=C=O | 24.4 ± 0.4 |
| CC(CO)C1=CCC1=O | 32.5 ± 0.4 |
| C=CC(=C=O)C(C)CO | 33.0 ± 0.4 |
| C/C=C1/C(=O)C1(C)CO | 58.7 ± 0.4 |

---

| isomer | energy |
|---|---|
| C=C=CC(=C)CO | 0.0 |
| C#C/C=C/COC | 13.5 ± 0.3 |
| C=C=CC1COC1 | 14.7 ± 0.3 |
| C=[C-]C=C1C[OH+]C1 | 101.3 ± 0.3 |